Lowest calculated barriers found (gas phase, no zero-point energy; products apart)

product, barrier, reaction energy (kJ/mol)

Start: ClBCC1CC1
C=CCCBCl	85 ± 2	-24 ± 2
Start: CC(=O)CCBF
BF.C=CC(C)=O	175 ± 2	142 ± 2
C[C@]1(O)C[C@H]1BF	235 ± 2	73 ± 2
C/C(O)=C\CBF	287 ± 2	44 ± 2
C=C=O.CCBF	377 ± 2	116 ± 2
FBCCC1CO1	379 ± 9	119 ± 2
Start: CC(=O)C(C)N=O
C/C=N\OC(C)=O	185 ± 2	-97 ± 2
C=CC(C)=O.N=O	187 ± 2	113 ± 2
C/C=N/O.C=C=O	194 ± 2	46 ± 2
CC(=O)/C(C)=N\O	228 ± 2	-64 ± 2
C/C(O)=C(\C)N=O	234 ± 2	-14 ± 2
CC1=NOC1(C)O	246 ± 2	-13 ± 2
C=C(O)C(C)N=O	294 ± 2	46 ± 2